Computed reactions and their energies (electronic energies, gas phase; reactants and products apart; closed-shell steps only; ±2 kJ/mol)

Reactions of BCN(S)[C@H]1OCN[C@@]1(F)Br

| product | reaction energy (kJ/mol) | kind |
|---|---|---|
| BCN(S)C1OCN=C1F.Br | +43 | loss of hydrogen bromide |
| BCN(S)C1=C(Br)NCO1.F | +83 | loss of hydrogen fluoride |

Reactions of Cl[C@]12C=CCC[C@H]1O2

| product | reaction energy (kJ/mol) | kind |
|---|---|---|
| OC1CC=CC=C1Cl | -50 |  |
| O=C1CCC=CC1Cl | -90 |  |
| OC1(Cl)C=CCC=C1 | -52 |  |
| ClC1=CCCC=CO1 | +10 |  |
| ClC1=CC=CCCO1 | -13 |  |

Reactions of CC1=NCC1CF

| product | reaction energy (kJ/mol) | kind |
|---|---|---|
| C=N/C(C)=C/CF | +2 | ring opening |
| C=N/C(C)=C\CF | -2 | ring opening |
| C=CCF.CC#N | -3 | retro-[2+2] cycloaddition |
| C=C1NCC1CF | +22 | [1,3] hydrogen shift |
| CC1=NCC(F)C1 | -110 |  |

Reactions of CC1=C(Br)CP1.CCC(C)ON

| product | reaction energy (kJ/mol) | kind |
|---|---|---|
| CC[C@H](C)ON[C@]1(Br)CP[C@H]1C | -91 | addition |